Calculated reactions, lowest barriers found (gas phase, no zero-point energy; relative to separate molecules; products apart, ions in contact; closed-shell steps only)

Reactions of O=C1[C@@H](CCO)CC[C@H]1Cl
→ Cl.O=C1C=CCC1CCO: barrier 62 ± 1 kcal/mol, energy change 12 ± 1 kcal/mol  (loss of hydrogen chloride)
→ C=C[C@H]1CC[C@@H](Cl)C1=O.O: barrier 69 ± 1 kcal/mol, energy change 13 ± 1 kcal/mol  (loss of water)
→ O=C1C[C@H](Cl)C[C@@H]1CCO: barrier 69 ± 1 kcal/mol, energy change -2 ± 1 kcal/mol
→ OCCC1=C(O)C(Cl)CC1: barrier 82 ± 1 kcal/mol, energy change 5 ± 1 kcal/mol  ([1,3] hydrogen shift)
→ O=C1OCCCCCC1Cl: barrier 88 ± 1 kcal/mol, energy change -3 ± 1 kcal/mol
→ O=CC(C/C=C/Cl)CCO: barrier 90 ± 1 kcal/mol, energy change 24 ± 1 kcal/mol
→ C=O.C[C@H]1CC[C@@H](Cl)C1=O: barrier 94 ± 1 kcal/mol, energy change 19 ± 1 kcal/mol  (loss of formaldehyde)
→ C=CC(CCO)/C(O)=C\Cl: barrier 96 ± 2 kcal/mol, energy change 32 ± 1 kcal/mol


Reactions of C[C@@H]1[C@@H]2C[C@@H]2C[C@@H]1O
→ C=C1CC[C@H](O)[C@@H]1C: barrier 65 ± 2 kcal/mol, energy change -11 ± 1 kcal/mol
→ C[C@@H]1[C@H](C)C=C[C@@H]1O: barrier 74 ± 1 kcal/mol, energy change -10 ± 1 kcal/mol
→ CC[C@@H]1C[C@@H]1CC=O: barrier 82 ± 1 kcal/mol, energy change 4 ± 1 kcal/mol


Reactions of NC(=O)[C@@H]1CC[C@@H](c2ccco2)C1=O
→ N=C(O)[C@@H]1CC[C@@H](c2ccco2)C1=O: barrier 48 ± 1 kcal/mol, energy change 14 ± 1 kcal/mol  ([1,3] hydrogen shift)
→ C=CC(C(N)=O)C(=O)Cc1ccco1: barrier 78 ± 2 kcal/mol, energy change 22 ± 1 kcal/mol


Reactions of CNSC(=C=N)CO
→ CN.N#CC(=S)CO: barrier 27 ± 1 kcal/mol, energy change -7 ± 1 kcal/mol  (loss of methylamine)
→ C=O.CNSC#CN: barrier 45 ± 1 kcal/mol, energy change 31 ± 1 kcal/mol  (loss of formaldehyde)
→ C=C(C#N)SNC.O: barrier 46 ± 1 kcal/mol, energy change -11 ± 1 kcal/mol  (loss of water)
→ C=N.N=CC(=S)CO: barrier 49 ± 1 kcal/mol, energy change 4 ± 1 kcal/mol
→ CNSC(C#N)CO: barrier 67 ± 1 kcal/mol, energy change -22 ± 1 kcal/mol


Reactions of Cc1ccc(C=S)cc1
→ S=CC1=C[C@@H]2C[C@@H]2C=C1: barrier 80 ± 2 kcal/mol, energy change 36 ± 1 kcal/mol
→ C=C1C=CC(C=S)C=C1: barrier 98 ± 1 kcal/mol, energy change 34 ± 1 kcal/mol  ([1,5] hydrogen shift)
→ CC1=C[C@@H]2C3=CS[C@H]1[C@@H]32: barrier 112 ± 2 kcal/mol, energy change 68 ± 1 kcal/mol


Reactions of CC#CN(CC)CCOC
→ C=COC.CC=C=NCC: barrier 50 ± 1 kcal/mol, energy change 3 ± 1 kcal/mol
→ C=C.CC=C=NCCOC: barrier 51 ± 1 kcal/mol, energy change 10 ± 1 kcal/mol  (loss of ethylene)
→ C=C.CC#CNCCOC: barrier 78 ± 1 kcal/mol, energy change 21 ± 1 kcal/mol  (loss of ethylene)
→ CCN1CCOC(C)=C1C: barrier 95 ± 1 kcal/mol, energy change -42 ± 1 kcal/mol


Reactions of O=C1[C@@H](CO)CC[C@@H]1c1ccccc1
→ C=O.OC1=CCCC1c1ccccc1: barrier 41 ± 1 kcal/mol, energy change 33 ± 1 kcal/mol  (loss of formaldehyde)
→ C=O.O=C1CCCC1c1ccccc1: barrier 94 ± 1 kcal/mol, energy change 22 ± 1 kcal/mol  (loss of formaldehyde)


Reactions of BCNC.NC1=NCCC1
→ BCNCC1(N)CCCN1: barrier 70 ± 2 kcal/mol, energy change -6 ± 1 kcal/mol  (addition)
→ CNC[BH2-]C1CC[NH+]=C1N: barrier 90 ± 1 kcal/mol, energy change -12 ± 1 kcal/mol  (addition)


Reactions of O=C=C(F)/C=C\Br
→ O=C1C(F)=CC1Br: barrier 28 ± 1 kcal/mol, energy change -11 ± 1 kcal/mol  (ring closure (ring of 4))
→ FC1=CC1Br.[C-]#[O+]: barrier 56 ± 1 kcal/mol, energy change 23 ± 1 kcal/mol  (loss of carbon monoxide)
→ C=C=C(F)C(=O)Br: barrier 62 ± 1 kcal/mol, energy change -5 ± 1 kcal/mol
→ F.O=C=C=C=CBr: barrier 81 ± 1 kcal/mol, energy change 19 ± 1 kcal/mol  (loss of hydrogen fluoride)


Reactions of CCCC(=C(C)C)C(C)(C)Cl
→ C=C(C)C(CCC)=C(C)C.Cl: barrier 38 ± 1 kcal/mol, energy change 13 ± 1 kcal/mol  (loss of hydrogen chloride)
→ C=C(C)C(Cl)(CCC)C(C)C: barrier 79 ± 2 kcal/mol, energy change -2 ± 1 kcal/mol


Reactions of CC(=S)/N=C/Cl.CNSC=C=O
→ CNS/C=C1/OC(Cl)N=C(C)S1: barrier 10 ± 1 kcal/mol, energy change -26 ± 1 kcal/mol  ([4+2] cycloaddition)
→ CC(/N=C/Cl)SN(C)SC=C=O: barrier 51 ± 1 kcal/mol, energy change -4 ± 1 kcal/mol  (addition)


Reactions of CC1=C(F)NC1.O/N=C(/O)C=S
→ CC1(SC/C(O)=N\O)CN=C1F: barrier 7 ± 1 kcal/mol, energy change -37 ± 1 kcal/mol  (addition)
→ CC1=CN[C@@]1(F)[C@@H](S)/C(O)=N\O: barrier 15 ± 1 kcal/mol, energy change -29 ± 1 kcal/mol  (addition)
→ CC1C[NH+]=C1F.O=N/C(O)=C/[S-]: barrier 17 ± 1 kcal/mol, energy change 13 ± 1 kcal/mol  (hydrogen transfer between molecules)